Calculated relative energies of isomers, kcal/mol (gas phase, no zero-point energy; best shapes found; ±0.6 kcal/mol)

isomer,energy
C=C/C=C(/CC=C)N=C,0.0
C=CC=C=NCCC=C,6.2
C=CCC1N=C1/C=C\C,12.2